Loss of ketene, calculated barrier and reaction energy (gas phase, no zero-point energy; products apart; closed-shell steps only; ±0.7 kcal/mol)

barrier, reaction energy in kcal/mol
C=C(O)C#CNC(=S)CC → C#CNC(=S)CC.C=C=O: 67.3, 18.1
C#COCNOC(Cl)CO → C=C=O.C=NOC(Cl)CO: 18.9, -25.3
CC(=O)N(C1=CC1)C(C)(C)Cl → C=C=O.CC(C)(Cl)N=C1CC1: 51.5, 15.7
C=C(O)N1SC1(C)C → C=C=O.CC1(C)NS1: 38.1, 13.5
C=C(O)C(C)(Cl)CF → C=C=O.CC(Cl)CF: 94.7, 15.1
CC(=O)N(CF)C(C)(C)C → C=C=O.CC(C)(C)NCF: 73.5, 34.8
C=CO/C(CCOC)=N/C → C=C=O.CN[C]CCOC: 84.4, 49.1